Calculated barriers (electronic energies, gas phase; closed-shell steps only; from a machine-learned potential)

C/[CH:1]=[C:2](/CCl)CC(=O)C[OH:3]>>C[CH2:1][C:2]1(CCl)CC(=O)C[O:3]1
broken O3–H4; formed C1–H4, C2–O3
barrier 58 ± 1 kcal/mol

O=[C:3](CO)[CH2:2]/C(=C\[CH3:1])CCl>>ClCC(C=[CH2:1])=[CH2:2].O=[CH:3]CO
broken C1–H4, C2–C3; formed C3–H4
barrier 71 ± 1 kcal/mol

C/C=C(/CCl)CC(=[O:1])[CH2:2]O>>C/C=C(/CCl)C/C([OH:1])=[CH:2]\O
broken C2–H3; formed O1–H3
barrier 72 ± 1 kcal/mol

C/[CH:1]=C(\C[C:3](CO)=[O:4])[CH2:2]Cl>>C[C@@H:1]1/C(=[CH:2]\Cl)C[C@H:3](CO)[O:4]1
broken C2–H5; formed C1–O4, C3–H5
barrier 78 ± 2 kcal/mol

OC[C:3](C/[C:2](=C\[CH3:1])CCl)=[O:4]>>OC[C@@H:3]1C[C@:2](C=[CH2:1])(CCl)[O:4]1
broken C1–H5; formed C2–O4, C3–H5
barrier 78 ± 2 kcal/mol

C/[CH:1]=C(\C[C:3](CO)=[O:4])[CH2:2]Cl>>C[C@H:1]1/C(=[CH:2]/Cl)C[C@@H:3](CO)[O:4]1
broken C2–H5; formed C1–O4, C3–H5
barrier 82 ± 2 kcal/mol

CC1=N[CH2:1][S:2][CH2:3][S:4]1>>CC(N=[CH2:1])=[S:4].[S:2]=[CH2:3]
broken C1–S2, C3–S4
barrier 44 ± 1 kcal/mol

C1SC[N:2]=C([CH3:1])S1>>C1SC[NH:2]C(=[CH2:1])S1
broken C1–H3; formed N2–H3
barrier 66 ± 1 kcal/mol

C[C:1]1=NCS[CH2:2][S:3]1>>C/[CH:1]=N/CS[CH:2]=[S:3]
broken C1–S3, C2–H4; formed C1–H4
barrier 66 ± 1 kcal/mol

C[C:1]1=N[CH2:2][S:3][CH2:4]S1>>C[CH:1](N=[CH2:2])S[CH:4]=[S:3]
broken C2–S3, C4–H5; formed C1–H5
barrier 69 ± 1 kcal/mol

C=N[C@H]1CN[C@@H:1]2[O:2][C@@H:3]2C1>>C=NC1CN[CH2:1][C:3](=[O:2])C1
broken C1–O2, C3–H4; formed C1–H4
barrier 36 ± 1 kcal/mol

C=N[C@@H]1C[C@@H]2[C@H:2]([NH:1]C1)[O:3]2>>C=N[C@@H]1C[C@@H]([OH:3])[CH:2]=[N:1]C1
broken N1–H4, C2–O3; formed O3–H4
barrier 58 ± 1 kcal/mol

C=N[C@H]1CN[C@@H]2[O:1][C@@H:2]2[CH2:3]1>>C=N[C@H]1CN[C@H]([OH:1])[CH:2]=[CH:3]1
broken O1–C2, C3–H4; formed O1–H4
barrier 62 ± 1 kcal/mol

C=N[C@H]1CN[C@@H:1]2[O:2][C@@H:3]2C1>>C=NC1CN[C:1](=[O:2])[CH2:3]C1
broken C1–H4, O2–C3; formed C3–H4
barrier 69 ± 2 kcal/mol

C1[C@H]2O[C@H]2[NH:4][CH2:3][C@@H:2]1N=[CH2:1]>>C([C@H]1O[C@H]1[N:4]=[CH2:3])/[CH:2]=N/[CH3:1]
broken C2–C3, N4–H5; formed C1–H5
barrier 73 ± 1 kcal/mol

C=N[C@H]1C[NH:1][C@@H:2]2O[C@@H:3]2C1>>C=NC1C[N:1]=[CH:2]O[CH2:3]C1
broken N1–H4, C2–C3; formed C3–H4
barrier 92 ± 1 kcal/mol

C[C@H]([C@@H]([SiH3])[OH:3])[C:1](CN)=[NH:2]>>C[C@@H]1[C@@H]([SiH3])[O:3][C@:1]1(CN)[NH2:2]
broken O3–H4; formed C1–O3, N2–H4
barrier 60 ± 1 kcal/mol

C[C@@H:1](C(=N)CN)[C@@H:2]([SiH3])[OH:3]>>C/[C:1](C(=N)CN)=[CH:2]\[SiH3].[OH2:3]
broken C1–H4, C2–O3; formed O3–H4
barrier 69 ± 1 kcal/mol

C[C@H]([C@H](O)[SiH3])[C:1](=[NH:2])[CH2:3]N>>C[C@H]([C@H](O)[SiH3])[C:1]#[N:2].N[CH3:3]
broken C1–C3, N2–H4; formed C3–H4
barrier 101 ± 1 kcal/mol

CC(=O)c1ccc(C(C)=[CH2:2])[nH:1]1>>CC(=O)C1=[N:1]C(=C(C)[CH3:2])C=C1
broken N1–H3; formed C2–H3
barrier 56 ± 1 kcal/mol

C=C(C)[c:1]1ccc(C(C)=O)[nH:2]1>>C=C(C)[CH:1]1C=CC(C(C)=O)=[N:2]1
broken N2–H3; formed C1–H3
barrier 58 ± 1 kcal/mol

CC[C:2](=[CH2:1])[CH:3](C)/C(Cl)=[CH:4]/O>>CC[C@@H:2]1[CH2:1][C@H:4](O)C(Cl)=[C:3]1C
broken C3–H5; formed C1–C4, C2–H5
barrier 74 ± 1 kcal/mol

C#C[CH2:1]/C(=N\C=[NH:2])OC>>C#C/[CH:1]=C(\N=C/[NH2:2])OC
broken C1–H3; formed N2–H3
barrier 27 ± 1 kcal/mol

ClC(C[S-:1])C1[CH2:2][CH2:3]1>>Cl[C@@H]1C[S:1][CH2:2][C@H]1[CH2-:3]
broken C2–C3; formed S1–C2
barrier 41 ± 1 kcal/mol

C1CC1[CH:3]([CH2:2][S-:1])[Cl:4]>>C1CC1/[CH:3]=[CH:2]/[SH:1].[Cl-:4]
broken C2–H5, C3–Cl4; formed S1–H5
barrier 43 ± 1 kcal/mol

ClC(C[S-:1])C1[CH2:2][CH2:3]1>>Cl[C@@H]1C[S:1][CH2:2][C@@H]1[CH2-:3]
broken C2–C3; formed S1–C2
barrier 44 ± 1 kcal/mol

Cl[CH:2](C[S-:1])C1CC1>>Cl[C-:2](C[SH:1])C1CC1
broken C2–H3; formed S1–H3
barrier 48 ± 1 kcal/mol

C([S-:1])[CH:2]([Cl:3])[CH:4]1[CH2:5][CH2:6]1>>C([SH:1])/[CH:2]=[CH:4]/[CH:5]=[CH2:6].[Cl-:3]
broken C2–Cl3, C4–C6, C5–H7; formed S1–H7
barrier 60 ± 2 kcal/mol

COC1=N[O:1][C:2]1(O)P(C)O>>CO/C(N=[O:1])=[C:2](\O)P(C)O
broken O1–C2
barrier 26 ± 1 kcal/mol

COC1=N[O:1][C:2]1(P(C)O)[OH:3]>>CO/C(=N/[OH:1])[C:2](P(C)O)=[O:3]
broken O1–C2, O3–H4; formed O1–H4
barrier 40 ± 1 kcal/mol

CO[C:1]1=[N:2][O:3][C:4]1(O)P(C)O>>CO[C:1]#[N:2].CP(O)[C:4](O)=[O:3]
broken C1–C4, N2–O3
barrier 45 ± 1 kcal/mol

CO[C:1]1=N[O:2][C:3]1(P(C)O)[OH:4]>>CO[CH:1](N=[O:2])[C:3](P(C)O)=[O:4]
broken O2–C3, O4–H5; formed C1–H5
barrier 71 ± 1 kcal/mol

CS/[N:4]=C(\CCN)[O:3][CH2:2][CH3:1]>>CS[NH:4]C(CCN)=[O:3].[CH2:1]=[CH2:2]
broken C1–H5, C2–O3; formed N4–H5
barrier 48 ± 1 kcal/mol

CCO/C([CH2:1][CH2:2][NH2:3])=[N:4]/SC>>CCOC(=[CH2:1])[NH:4]SC.[CH2:2]=[NH:3]
broken C1–C2, N3–H5; formed N4–H5
barrier 56 ± 1 kcal/mol

CCO/[C:1](CC[NH2:2])=[N:3]/SC>>CCO[C:1]1([NH:3]SC)CC[NH:2]1
broken N2–H4; formed C1–N2, N3–H4
barrier 62 ± 1 kcal/mol

CS/N=C(\CCN)[O:3][CH2:2][CH3:1]>>CS/N=C(\CCN)[OH:3].[CH2:1]=[CH2:2]
broken C1–H4, C2–O3; formed O3–H4
barrier 69 ± 1 kcal/mol

CCO/C(=N/SC)[CH2:1][CH2:2][NH2:3]>>CCO/C(=N/SC)[CH3:1].[CH2:2]=[NH:3]
broken C1–C2, N3–H4; formed C1–H4
barrier 104 ± 1 kcal/mol

O=[C:2]([CH2:1]c1ccc(-c2ccc(F)cc2)[nH]1)[OH:3]>>Fc1ccc(-c2ccc([CH3:1])[nH]2)cc1.O=[C:2]=[O:3]
broken C1–C2, O3–H4; formed C1–H4
barrier 79 ± 1 kcal/mol

Cc1ccc(-c2cc[cH:1][nH:2]2)cc1>>Cc1ccc(C2=[N:2][CH2:1]C=C2)cc1
broken N2–H3; formed C1–H3
barrier 48 ± 1 kcal/mol